Isomers by computed energy, eV (electronic energies, gas phase; best shapes found; from a machine-learned potential, ±0.03 eV)

| isomer | energy |
|---|---|
| C=C(OC)C(Cl)NC=O | 0.00 |
| CO[C@]1(Cl)C=N[C@H](O)C1 | 0.11 |
| COC(CC=O)C(=N)Cl | 0.39 |
| COC1=C(Cl)NC(O)C1 | 0.54 |
| CO/C(CC=O)=C(/N)Cl | 0.70 |
| COC1CC(O)=[NH+][C-]1Cl | 1.94 |
| COC1=C(Cl)[NH2+]C(O)[CH-]1 | 2.24 |

| isomer | energy |
|---|---|
| C=C1SC(=O)C1C | 0.00 |
| CC(=S)C(C)=C=O | 0.22 |
| C=C(S)C(C)=C=O | 0.68 |
| C=C1SC(O)=C1C | 0.95 |